Computed reactions, easiest found (gas phase, electronic energies; relative to separate molecules; products apart, ions in contact; closed-shell steps only; machine-learned potential)

{"reactant": "CNNC=N.C[C@@H]1O[C@@]1(F)S", "reactions_kcal_mol": [{"product": "CNNC=[NH2+].C[C@@H]1O[C@@]1(F)[S-]", "barrier": 0.8, "reaction_energy": -0.7, "error": 0.8, "type": "hydrogen transfer between molecules"}, {"product": "C[N-]N/C=[NH+]/[C@@](F)(S)[C@H](C)O", "barrier": 47.7, "reaction_energy": -10.0, "error": 0.8}]}

{"reactant": "CC1CP1/C=C/F", "reactions_kcal_mol": [{"product": "C=CC/P=C\\CF", "barrier": 39.9, "reaction_energy": 8.1, "error": 0.5}, {"product": "C=CC/P=C/CF", "barrier": 49.1, "reaction_energy": 7.1, "error": 0.5}, {"product": "C[C@@H]1C[C@@H](F)C=P1", "barrier": 51.8, "reaction_energy": -17.6, "error": 0.5, "type": "[1,3] shift of a group"}, {"product": "C=CCP/C=C/F", "barrier": 57.1, "reaction_energy": 5.4, "error": 0.5}, {"product": "C/C=C/P=C\\CF", "barrier": 58.9, "reaction_energy": 3.4, "error": 0.5}, {"product": "C=C(C)/P=C\\CF", "barrier": 60.5, "reaction_energy": 5.9, "error": 0.5}, {"product": "C#CP1CC1C.F", "barrier": 72.9, "reaction_energy": 22.0, "error": 0.5, "type": "loss of hydrogen fluoride"}]}

{"reactant": "CC/N=C/BN", "reactions_kcal_mol": [{"product": "CCN1CB1N", "barrier": 63.4, "reaction_energy": 4.0, "error": 0.5}, {"product": "CCN/C=B/N", "barrier": 82.5, "reaction_energy": 33.2, "error": 0.4, "type": "[1,3] hydrogen shift"}]}

{"reactant": "CSC(C)(C)C#C/C=C/CO", "reactions_kcal_mol": [{"product": "C=S.CC(C)=C=C/C=C/CO", "barrier": 41.5, "reaction_energy": 25.1, "error": 0.8}, {"product": "C=CC#CC(C)(C)SC.C=O", "barrier": 75.5, "reaction_energy": 19.8, "error": 2.1, "type": "loss of formaldehyde"}]}

{"reactant": "CC1CC=C(F)N1S", "reactions_kcal_mol": [{"product": "C[C@@H]1C[C@@H](S)C(F)=N1", "barrier": 42.4, "reaction_energy": -20.7, "error": 2.1, "type": "[1,3] shift of a group"}, {"product": "CC1C=CC(F)=N1.S", "barrier": 42.9, "reaction_energy": -5.0, "error": 2.1, "type": "loss of hydrogen sulfide"}, {"product": "CC1CCC(F)=[N+]1[S-]", "barrier": 48.5, "reaction_energy": -5.2, "error": 0.6, "type": "[1,4] hydrogen shift"}, {"product": "C=CCC/C(F)=N/S", "barrier": 73.2, "reaction_energy": 1.4, "error": 0.6}]}

{"reactant": "CBC(C)(C)C(C)(O)OC", "reactions_kcal_mol": [{"product": "C[OH+][BH-](C)C(C)(C)C(C)=O", "barrier": 44.6, "reaction_energy": -13.6, "error": 0.7}, {"product": "C=C(O)C(C)(C)BC.CO", "barrier": 64.3, "reaction_energy": 23.6, "error": 0.7, "type": "loss of methanol"}, {"product": "C.CBC(C)(C)C(=O)OC", "barrier": 79.6, "reaction_energy": -6.0, "error": 0.8, "type": "loss of methane"}]}

{"reactant": "CNCC(F)N(O)PO", "reactions_kcal_mol": [{"product": "CNCC(F)/N=[PH+]\\[O-].O", "barrier": 24.4, "reaction_energy": -21.2, "error": 0.7, "type": "loss of water"}, {"product": "CNCC(F)N=[PH](O)O", "barrier": 47.2, "reaction_energy": -62.1, "error": 0.7, "type": "[1,2] shift of a group"}, {"product": "C[NH2+]C[C-](F)N(O)PO", "barrier": 76.0, "reaction_energy": 63.4, "error": 0.7, "type": "[1,3] hydrogen shift"}]}

{"reactant": "C=C1OCCC(C)(Br)O1", "reactions_kcal_mol": [{"product": "Br.C=C1OCC=C(C)O1", "barrier": 37.5, "reaction_energy": 20.4, "error": 0.7, "type": "loss of hydrogen bromide"}, {"product": "Br.C=C1CCOC(=C)O1", "barrier": 38.0, "reaction_energy": 24.8, "error": 0.7, "type": "loss of hydrogen bromide"}, {"product": "C=C(Br)CCOC(C)=O", "barrier": 48.8, "reaction_energy": -12.4, "error": 0.7}, {"product": "C=CC(C)(Br)OC(C)=O", "barrier": 59.7, "reaction_energy": -10.6, "error": 0.7}, {"product": "CC(=O)OC/C=C(\\C)Br", "barrier": 61.2, "reaction_energy": -13.2, "error": 0.7}, {"product": "CC(=O)OC/C=C(/C)Br", "barrier": 64.7, "reaction_energy": -13.7, "error": 0.7}]}